Computed reactions and their energies (gas phase, electronic energies; reactants and products apart; closed-shell steps only; machine-learned potential, ±0.6 kcal/mol)

O=CC1=C(F)[CH2:1][N:2]1S>>O=C/C(C(F)=[CH2:1])=[N:2]\S
broken C1-N2
reaction energy -20.7 kcal/mol

O=CC1=C(F)[CH2:1][N:2]1[SH:3]>>O=CC1=[N:2][CH:1]=C1F.[SH2:3]
broken C1-H4, N2-S3; formed S3-H4
reaction energy 35.3 kcal/mol

FC1=C(C=[O:1])N(S)[CH2:2]1>>FC1=[CH:2]N(S)/C1=C\[OH:1]
broken C2-H3; formed O1-H3
reaction energy 8.1 kcal/mol

OC(=[CH2:1])/[C:2](=C/CCl)[N:3]=[NH:4]>>OC([CH3:1])=[C:2]=CCCl.[N:3]#[N:4]
broken C2-N3, N4-H5; formed C1-H5
reaction energy -40.0 kcal/mol

C=C(O)/C(=C/[CH2:1][Cl:2])N=[NH:3]>>C=C(O)C(C=[CH2:1])=[N+]=[N-:3].[ClH:2]
broken C1-Cl2, N3-H4; formed Cl2-H4
reaction energy 5.5 kcal/mol

C=C(O)/C(=C/[CH2:1]Cl)N=[NH:2]>>C=C(O)C(/C=[CH:1]\Cl)=N/[NH2:2]
broken C1-H3; formed N2-H3
reaction energy -11.9 kcal/mol

N=N/C(C(O)=[CH2:1])=[CH:2]\CCl>>N=NC1=C(O)[CH2:1][CH:2]1CCl
formed C1-C2
reaction energy -2.4 kcal/mol

CC(SCP)[NH2:1].N[C:2]1=[C:3](S)CS1>>C[C@@H](SCP)[NH:1][C@@:2]1(N)SC[C@@H:3]1S
broken N1-H4; formed N1-C2, H4-C3
reaction energy -18.2 kcal/mol

C(=[CH2:1])=[C:2]1CC[CH:3]1C=[S:4]>>C1#[C:2]CC/[CH:3]=C/[S:4][CH2:1]1
broken C2-C3; formed C1-S4
reaction energy -4.0 kcal/mol

C=C=[C:1]1CC[CH:2]1[CH:3]=[S:4]>>C=C=[C:1]1CC[CH:2]=[C:3]1[SH:4]
broken C1-C2, C3-H5; formed C1-C3, S4-H5
reaction energy -27.0 kcal/mol

S=[CH:4][CH:3]1CC[C:2]1=C=[CH2:1]>>S=[C:4]=[CH:3]CC[C:2]#C[CH3:1]
broken C2-C3, C4-H5; formed C1-H5
reaction energy -6.7 kcal/mol

C1CC1C[N:3]=[NH:2].CCC([SiH3])[SH:1]>>CCC([SiH3])[S:1][NH:2][NH:3]CC1CC1
broken S1-H4; formed S1-N2, H4-N3
reaction energy -9.7 kcal/mol

CC/C=[C:3](/C#[N:4])[CH2:2][CH3:1]>>CCC=[C:3]=C=[NH:4].[CH2:1]=[CH2:2]
broken C1-H5, C2-C3; formed N4-H5
reaction energy 67.3 kcal/mol

CC/[CH:1]=[C:2](/C#N)C[CH3:3]>>CC[CH2:1][C:2]1(C#N)C[CH2:3]1
broken C3-H4; formed C1-H4, C2-C3
reaction energy 7.4 kcal/mol

CC/[CH:2]=C(/C#N)[CH2:1]C>>CC[CH2:2]/C(C#N)=[CH:1]/C
broken C1-H3; formed C2-H3
reaction energy -1.9 kcal/mol

CC/[C:1](C#N)=C\[CH2:2]C>>CC[CH:1](C#N)/C=[CH:2]/C
broken C2-H3; formed C1-H3
reaction energy 1.2 kcal/mol